Partners for COC(=O)C=N: lowest calculated barriers found (gas phase, electronic energies; relative to separate molecules; closed-shell steps only; ±0.7 kcal/mol)

| partner | products | barrier (kcal/mol) | reaction energy (kcal/mol) |
|---|---|---|---|
| phenol | COC(=O)[C@@H]1N[C@H]2C=C[C@@H]1C=C2O | 34.0 | 13.2 |
| hydrogen sulfide | COC(=O)C(N)S | 28.8 | -16.4 |
| acetic acid | COC(=O)C(N)OC(C)=O | 11.3 | -15.0 |
| formonitrile oxide | COC(=O)C1NC=NO1 | 8.2 | -40.7 |
| vinyl alcohol | COC(=O)C(N)CC=O | 13.0 | -30.8 |
| trimethylphosphine | CO/C(O)=C/NCP(C)C | 68.3 | 12.6 |